Isomers by computed energy, kJ/mol (gas phase, electronic energies; best shapes found)

| isomer | energy |
|---|---|
| O=CC1(Cl)CCCCC1 | 0 |
| C[C@H]1CC[C@](Cl)(C=O)C1 | 20 ± 3 |
| C=C[C@]1(Cl)CCC[C@@H]1O | 60 ± 3 |
| C[C@H]1C[C@@](Cl)(C=O)[C@H]1C | 95 ± 3 |
| C=CC(Cl)(C=O)CCC | 99 ± 3 |

| isomer | energy |
|---|---|
| N/N=C1N=C(O)/C(=C/[SiH3])S/1 | 0 |
| NN=C=NC(=O)/C(S)=C\[SiH3] | 116 ± 3 |
| NN=C=N[C@]1(O)C(=S)[C@@H]1[SiH3] | 270 ± 3 |
| NN=C=NC(O)(C=[SiH2])C=S | 273 ± 3 |
| N#CN(N)SC1=C(O)C1[SiH3] | 349 ± 3 |

| isomer | energy |
|---|---|
| CC(=O)C(O)COC=O | 0 |
| CC(=O)[C@H]1CO[C@H](O)O1 | 32 ± 2 |
| CC(=O)C1COCOO1 | 304 ± 2 |
| C/C(O)=C1/COCOO1 | 350 ± 2 |

| isomer | energy |
|---|---|
| N/N=C(/Cl)N=C=O | 0 |
| NN=C=NC(=O)Cl | 73 ± 2 |
| N=N/C=N/C(=O)Cl | 105 ± 2 |
| [O-]/C(Cl)=N\C1=N[NH2+]1 | 146 ± 2 |

| isomer | energy |
|---|---|
| CC1=CC2(CC2)OC1=S | 0 |
| C=C1C=C(C)C2(CS2)O1 | 11 ± 3 |
| Cc1cc2oc1SCC2 | 244 ± 3 |

| isomer | energy |
|---|---|
| CC(C)C(Cl)SN[SiH2]N | 0 |
| CC(C)C(Cl)S[SiH2]NN | 107 ± 3 |
| CC(C)C(Cl)SN(N)[SiH3] | 229 ± 3 |

| isomer | energy |
|---|---|
| O=C1CCC(C2CC2)=N1 | 0 |
| C=CCC/C=C/N=C=O | 41 ± 3 |
| C=CC(N=C=O)C1CC1 | 70 ± 3 |
| N#COC/C=C/C1CC1 | 169 ± 3 |
| C=C/C(=N\[C]O)C1CC1 | 264 ± 3 |

| isomer | energy |
|---|---|
| C#CC(=N)C(=O)SC | 0 |
| CSC(=O)C#CC=N | 10 ± 2 |
| C/[S+]=C(\O)C1=C=C[N-]1 | 339 ± 3 |
| CS/C([O-])=C1\C2=C[NH+]21 | 361 ± 2 |

| isomer | energy |
|---|---|
| C=C(C#CCB(C)O)N=O | 0 |
| C=C=C=C(CB(C)O)N=O | 47 ± 3 |
| CB1CC=C=C(N=O)CO1 | 79 ± 3 |
| CB1CC#CC(N=O)CO1 | 113 ± 3 |
| C=C(C#C/C=[B-](\C)O)[NH+]=O | 119 ± 9 |

| isomer | energy |
|---|---|
| C[C@]1(S)SC[C@@H](NO)C1=S | 0 |
| C[C@]1(S)SC[C@H]2NO[C@]21S | 38 ± 3 |
| C[C@]1(S)SC[C@@H](N[O-])C1=[SH+] | 129 ± 3 |